Calculated reactions (gas phase, no zero-point energy; relative to separate molecules; closed-shell steps only)

CCCC[C@@H]1CC[C@@H](N)S1
- CCCCC(S)CCC=N: Ea = 235 ± 3 kJ/mol
- CCCCC1CC=CS1.N: Ea = 304 ± 3 kJ/mol
- C.C=CC[C@@H]1CC[C@@H](N)S1: Ea = 416 ± 9 kJ/mol
- CCCCC(CC)SC=N: Ea = 447 ± 3 kJ/mol


CC(=N)N1CC(C)N1CO
- C[C@@H]1CN2N1CO[C@@]2(C)N: Ea = 257 ± 3 kJ/mol
- C=O.CC(=N)N1CC(C)N1: Ea = 348 ± 3 kJ/mol
- CC(=N)NCC(C)/N=C/O: Ea = 351 ± 3 kJ/mol
- CC(=N)[NH+]1C[C-](C)N1CO: Ea = 362 ± 3 kJ/mol


CC(F)C=O.N/C(F)=C(\N)S
- C[C@@H](F)[C@H](O)[C@](N)(F)C(=N)S: Ea = 47 ± 3 kJ/mol
- C[C@@H](F)[C@@H](O)[C@](N)(F)C(N)=S: Ea = 69 ± 3 kJ/mol
- C[C@@H](F)CO[C@@](N)(F)C(N)=S: Ea = 88 ± 3 kJ/mol
- C[C@@H](F)CO[C@](N)(F)C(N)=S: Ea = 94 ± 3 kJ/mol
- C[C@@H](F)CO[C@](N)(F)C(=N)S: Ea = 136 ± 3 kJ/mol
- C/C(F)=C\O[C@@](N)(F)[C@@H](N)S: Ea = 141 ± 3 kJ/mol
- C[C@@H](F)CO[C@@](N)(S)C(=N)F: Ea = 166 ± 3 kJ/mol


CC1=C(N)SC1.CC1CSC=N1
- C[C@@H]1CS[C@@H]([C@@]2(C)CSC2=N)N1: Ea = 94 ± 4 kJ/mol
- CC1=N[C@@H]([C@]2(C)CS[C@H]2N)SC1: Ea = 127 ± 4 kJ/mol
- C=C1CS[C@@]1(N)[C@H]1N[C@H](C)CS1: Ea = 142 ± 4 kJ/mol


NC#C[C@@]1(Br)CN[C@H]1O
- NC=C=C(Br)CNC=O: Ea = 144 ± 3 kJ/mol
- NC#CC(Br)(C=O)CN: Ea = 170 ± 3 kJ/mol
- Br.NC#CC1=C(O)NC1: Ea = 183 ± 3 kJ/mol


CC(=N)/C=N/C(N)N
- CC(=N)C(N)/N=C/N: Ea = 242 ± 2 kJ/mol
- CC(=N)/C=N/C=N.N: Ea = 243 ± 2 kJ/mol
- C=C(N)/C=N/C(N)N: Ea = 306 ± 2 kJ/mol
- C/C(N)=C/N=C(N)N: Ea = 311 ± 3 kJ/mol